Lowest calculated barriers found (gas phase, no zero-point energy; reactants and products apart; closed-shell steps only)

# C=C(C)C1C=C1CCO
1. CC(C)=CC=C=CCO; ΔE -19 ± 1 kcal/mol, Ea = 37 ± 1 kcal/mol
2. C[C@H]1COCCC2=C[C@H]21; ΔE -4 ± 1 kcal/mol, Ea = 74 ± 1 kcal/mol
3. C=C(C)C1C=C1C.C=O; ΔE 21 ± 1 kcal/mol, Ea = 97 ± 1 kcal/mol


# C1=CO[SiH2]C1.C[C@H]1C(=S)[C@@H]1Br
1. C[C@@H]1[C@@H](Br)[C@@]1(S)[C@@H]1C=C[SiH2]O1; ΔE -35 ± 1 kcal/mol, Ea = 13 ± 1 kcal/mol
2. C[C@@H]1[C@@H](Br)[C@@]1(S)[C@H]1C=C[SiH2]O1; ΔE -35 ± 1 kcal/mol, Ea = 15 ± 1 kcal/mol
3. CC1=C(S[C@H]2CC[SiH2]O2)[C@@H]1Br; ΔE -20 ± 1 kcal/mol, Ea = 28 ± 1 kcal/mol
4. CC1=C(S[C@@H]2CC[SiH2]O2)[C@@H]1Br; ΔE -19 ± 1 kcal/mol, Ea = 28 ± 1 kcal/mol
5. C[C@@H]1C(Br)=C1S[C@@H]1CO[SiH2]C1; ΔE -9 ± 1 kcal/mol, Ea = 40 ± 1 kcal/mol


# N#CCC1=CC1
1. C=C1C=N[C]C1; ΔE 36 ± 2 kcal/mol, Ea = 56 ± 1 kcal/mol
2. C=C/C=C\C#N; ΔE -37 ± 1 kcal/mol, Ea = 64 ± 1 kcal/mol
3. C=C=CCC#N; ΔE -20 ± 1 kcal/mol, Ea = 73 ± 2 kcal/mol
4. C#N.C=C1C=C1; ΔE 33 ± 1 kcal/mol, Ea = 73 ± 1 kcal/mol
5. C1=NC1C1=CC1; ΔE 41 ± 1 kcal/mol, Ea = 77 ± 2 kcal/mol


# C/C(=C\S)NO
1. C/C(CS)=N\O; ΔE -14 ± 1 kcal/mol, Ea = 51 ± 1 kcal/mol
2. CC(C=S)NO; ΔE 3 ± 1 kcal/mol, Ea = 64 ± 1 kcal/mol


# ClC(Cl)=C1CS1.O[C@H]1C[C@@]12CN2
1. ClC(Cl)(O[C@H]1C[C@@]12CN2)[C@H]1CS1; ΔE -29 ± 1 kcal/mol, Ea = 52 ± 1 kcal/mol
2. O[C@H]1[C@H]([C@@]2(C(Cl)Cl)CS2)[C@@]12CN2; ΔE -39 ± 1 kcal/mol, Ea = 91 ± 1 kcal/mol


# CP(C)C1=CC1CO
1. C=O.CP(C)C1=CC1; ΔE 21 ± 1 kcal/mol, Ea = 44 ± 1 kcal/mol
2. C=O.CP(C)C1C=C1; ΔE 27 ± 1 kcal/mol, Ea = 50 ± 1 kcal/mol


# CCCN(S)NC
1. CCCN([S-])[NH2+]C; ΔE 22 ± 1 kcal/mol, Ea = 34 ± 1 kcal/mol
2. C=N.CCCNS; ΔE -1 ± 1 kcal/mol, Ea = 73 ± 1 kcal/mol
3. CC/C=N/S.CN; ΔE -7 ± 1 kcal/mol, Ea = 74 ± 1 kcal/mol


# CC1CN1N[SiH3]
1. CCC/N=N/[SiH3]; ΔE -10 ± 1 kcal/mol, Ea = 49 ± 2 kcal/mol
2. C=CCNN[SiH3]; ΔE -8 ± 1 kcal/mol, Ea = 54 ± 1 kcal/mol
3. CC1CN1[SiH2]N; ΔE -53 ± 1 kcal/mol, Ea = 62 ± 1 kcal/mol
4. CC1[CH-]N1[NH2+][SiH3]; ΔE 67 ± 1 kcal/mol, Ea = 68 ± 1 kcal/mol
5. C[C-]1CN1[NH2+][SiH3]; ΔE 68 ± 1 kcal/mol, Ea = 69 ± 1 kcal/mol


# C=CC(S)C=S.CC1(S)CO1
1. C[C@H](S[C@@]1(C)CO1)[C@H](S)C=S; ΔE -24 ± 1 kcal/mol, Ea = 44 ± 1 kcal/mol
2. C=C[C@H](S)CSS[C@@]1(C)CO1; ΔE -30 ± 1 kcal/mol, Ea = 45 ± 1 kcal/mol
3. C[C@]1(SCC[C@H](S)C=S)CO1; ΔE -24 ± 1 kcal/mol, Ea = 48 ± 1 kcal/mol


# C[C@H]1CC[C@]1(N)[C@@H](N)F
1. C[C@H]1CC[C@]1(N)C=N.F; ΔE 16 ± 1 kcal/mol, Ea = 42 ± 1 kcal/mol
2. CCCCC(=N)C(N)F; ΔE -4 ± 1 kcal/mol, Ea = 90 ± 1 kcal/mol


# CC(=O)NC1C=C1C(C)(C)C
1. CC1=N[C@H]2C[C@@]2(C(C)(C)C)O1; ΔE -19 ± 1 kcal/mol, Ea = 67 ± 1 kcal/mol


# BC(=N)C=C=NC(=C)C
1. BC1=CC2=NC2(C)CN1; ΔE 5 ± 1 kcal/mol, Ea = 44 ± 1 kcal/mol
2. BC(=N)CC#N.C=C=C; ΔE 16 ± 1 kcal/mol, Ea = 58 ± 1 kcal/mol
3. B/C(=C/C#N)NC(=C)C; ΔE -28 ± 1 kcal/mol, Ea = 61 ± 1 kcal/mol